Ring opening: 10 computed examples (electronic energies, gas phase; ±0.6 kcal/mol)

(reaction energy; kcal/mol)
C[C@]1([C@@]2(O)N=CS2)C=N1 → CC1(/C(O)=N\C=S)C=N1: -8.8
CCC1=C=NC(C)=C=N1 → CCC#C/N=C(/C)C#N: -19.4
C=C=C1C=CC1(O)F → C=C=C=C/C=C(/O)F: -2.0
C=C(Cl)C1=C(O)CO1 → C=C(O)C(=O)C(=C)Cl: -28.3
N=C/N=C1\SN1CN → N=CN=C=[N+]([S-])CN: 12.1
CN(C)C1=CN1C → C/N=C/[C]N(C)C: -22.8
C=C=C(C)N1C=CN1 → C=C=C(C)/N=C/C=N: -42.1
NC1=NC=C=NC1 → C=C(N)/N=C\C#N: -34.0
CCC1CN=C1SC#N → C=N/C(=C/CC)SC#N: -1.8
CC1[SiH2]CP2CC(CC#N)=C12 → C=C(CC#N)C1=PC[SiH2]C1C: -6.4